Calculated barriers (electronic energies, gas phase; ±0.6 kcal/mol)

{
  "reactant": "CC1=C([C@@H](O)F)[C@@H](C)C1",
  "reactions_kcal_mol": [
    {
      "product": "C=C(C)/C(=C/C)C(O)F",
      "barrier": 36.0,
      "type": "ring opening"
    },
    {
      "product": "CC1=C(C=O)C(C)C1.F",
      "barrier": 39.6,
      "type": "loss of hydrogen fluoride"
    },
    {
      "product": "C=C(C)/C(=C\\C)C(O)F",
      "barrier": 41.5,
      "type": "ring opening"
    },
    {
      "product": "C[C@@H]1C[C@H](C)[C@@]12O[C@H]2F",
      "barrier": 67.0
    },
    {
      "product": "C[C@H]1C[C@H](C)C12O[C@H]2F",
      "barrier": 68.2
    },
    {
      "product": "C=C1CC(C)/C1=C/F.O",
      "barrier": 75.3,
      "type": "loss of water"
    },
    {
      "product": "CC1=C(O)[C@@H](F)[C@@H](C)C1",
      "barrier": 111.8
    }
  ]
}